Computed reactions, easiest found (gas phase, electronic energies; reactants and products apart; from a machine-learned potential)

reaction, barrier, reaction energy (kcal/mol)
CCC1(F)COCN1>>CCC1=NCOC1.F,37.2 ± 0.6,7.7 ± 0.6
CCC1(F)COCN1>>C/C=C1\COCN1.F,40.2 ± 0.6,18.7 ± 0.6
CCC1(F)COCN1>>CCC1=COCN1.F,41.4 ± 0.6,18.0 ± 0.6
CCC1(F)COCN1>>C=NC(F)(CC)CO,65.8 ± 0.6,6.5 ± 0.6
CCC1(F)COCN1>>C/C=C(\F)COCN,78.2 ± 0.6,18.9 ± 0.6
CCC1(F)COCN1>>CC/C(F)=N/COC,102.5 ± 0.6,11.2 ± 0.6
CCC1(F)COCN1>>CC.FC1=NCOC1,103.7 ± 0.6,18.5 ± 0.6
CN1PC1=C=S.ClOPCBr>>CN1PC1(C=S)P(CBr)OCl,28.0 ± 2.1,-39.4 ± 0.8
SSC/N=C/Br>>S=S1CN1CBr,32.8 ± 0.4,24.3 ± 0.4
SSC/N=C/Br>>BrC1NCSS1,34.8 ± 0.5,-10.5 ± 0.4
SSC/N=C/Br>>S.S=C/N=C/Br,69.5 ± 0.4,20.1 ± 0.4